Calculated barriers (electronic energies, gas phase; from a machine-learned potential, ±2 kJ/mol)

From O=C=C(Cl)OCOO

| product | barrier (kJ/mol) |
|---|---|
| C=O.O=C(O)C(=O)Cl | 95 |
| O=C1OOCOC1Cl | 185 |